Calculated reaction path (gas phase, no zero-point energy; ±2 kJ/mol)

C=C/C=N\CC → C/C=C\N=C\C ([1,5] hydrogen shift)

15
reactant, positions in Å
C 0.009 2.236 0.253
C 0.979 1.637 -0.444
C 1.505 0.277 -0.223
N 0.907 -0.797 0.120
C -0.531 -0.823 0.332
C -1.066 -2.199 -0.018
H -0.497 1.744 1.069
H -0.274 3.256 0.036
H 1.491 2.202 -1.215
H 2.575 0.176 -0.403
H -0.717 -0.617 1.389
H -1.048 -0.050 -0.244
H -2.139 -2.254 0.168
H -0.888 -2.420 -1.068
H -0.566 -2.960 0.577

15
transition state, 134 kJ/mol above the reactant
C -0.271 1.717 0.102
C 1.088 1.523 -0.224
C 1.695 0.263 -0.150
N 0.998 -0.859 -0.068
C -0.288 -0.817 0.368
C -1.153 -1.989 -0.013
H -0.600 1.606 1.126
H -0.791 2.517 -0.418
H 1.582 2.241 -0.868
H 2.725 0.158 -0.468
H -0.436 -0.471 1.391
H -0.710 0.386 -0.135
H -2.204 -1.769 0.164
H -1.013 -2.234 -1.063
H -0.884 -2.864 0.580

15
product, -29 kJ/mol relative to the reactant
C -0.504 1.944 -0.128
C 0.949 1.584 -0.182
C 1.457 0.362 -0.382
N 0.716 -0.818 -0.581
C -0.050 -1.202 0.358
C -0.902 -2.419 0.233
H -0.814 2.198 0.886
H -0.700 2.817 -0.749
H 1.659 2.397 -0.103
H 2.526 0.230 -0.489
H -0.098 -0.645 1.299
H -1.133 1.128 -0.477
H -1.952 -2.158 0.372
H -0.768 -2.873 -0.743
H -0.646 -3.139 1.012

Changing bonds at start, saddle and product (Å; atoms numbered as listed): C5–H12 1.09, 1.37, 2.70; C1–H12 2.57, 1.42, 1.09


CS/C=C\C=N\P(C)C → CP(C)N1[CH-]C=C[S+]1C (ring closure (ring of 5))

21
reactant, positions in Å
C -1.633 -1.050 -1.351
C -2.080 -1.090 -0.078
C -1.308 -0.633 1.058
N -0.136 -0.135 0.903
S -0.095 -0.471 -1.884
C -0.313 -0.783 -3.655
P 0.682 0.428 2.329
C 0.686 2.212 1.908
C 2.388 0.027 1.808
H -2.276 -1.415 -2.143
H -3.070 -1.485 0.106
H -1.768 -0.730 2.047
H 0.613 -0.484 -4.139
H -1.131 -0.190 -4.058
H -0.485 -1.838 -3.845
H -0.310 2.627 2.059
H 1.376 2.732 2.574
H 0.987 2.364 0.873
H 2.525 -1.053 1.818
H 3.090 0.467 2.515
H 2.585 0.405 0.805

21
transition state, 218 kJ/mol above the reactant
C -1.443 -1.895 -0.922
C -2.226 -1.579 0.208
C -1.584 -0.804 1.123
N -0.225 -0.647 0.763
S 0.032 -1.043 -0.899
C -0.265 0.271 -2.238
P 0.837 0.331 1.706
C 0.636 2.004 0.977
C 2.444 -0.118 0.959
H -1.772 -2.333 -1.848
H -3.253 -1.895 0.304
H -1.985 -0.251 1.954
H 0.634 0.860 -2.420
H -1.108 0.885 -1.931
H -0.528 -0.319 -3.119
H -0.371 2.364 1.182
H 1.340 2.680 1.464
H 0.814 2.019 -0.099
H 2.628 -1.182 1.091
H 3.218 0.434 1.493
H 2.508 0.130 -0.101

21
product, +170 kJ/mol relative to the reactant
C -1.093 -1.728 -1.130
C -1.857 -1.621 0.105
C -1.483 -0.597 0.904
N -0.475 0.278 0.398
S -0.248 -0.309 -1.282
C -1.404 0.932 -1.900
P 0.828 0.623 1.483
C 1.704 1.877 0.484
C 1.967 -0.796 1.247
H -0.598 -2.632 -1.451
H -2.612 -2.333 0.401
H -1.820 -0.411 1.912
H -1.003 1.916 -1.667
H -2.362 0.773 -1.412
H -1.482 0.783 -2.975
H 1.094 2.775 0.408
H 2.636 2.135 0.987
H 1.938 1.509 -0.516
H 1.471 -1.704 1.585
H 2.856 -0.645 1.862
H 2.270 -0.917 0.206

Changing bonds at start, saddle and product (Å; atoms numbered as listed): N4–S5 2.81, 1.73, 1.79